Computed activation energies (gas phase, no zero-point energy; closed-shell steps only; ±3 kJ/mol)

From COc1ccc(CC(O)CF)cc1

| product | barrier (kJ/mol) |
|---|---|
| C=C1C=CC(OC)=CC1.O=CCF | 256 |
| COc1ccc(C)cc1.O=CCF | 397 |

From C[Si](C)(C)C(O)C[N+](=O)[O-]

| product | barrier (kJ/mol) |
|---|---|
| C=[N+]([O-])O.C[Si](C)(C)C=O | 186 |
| C=CO.C[Si](C)(C)ON=O | 205 |
| C=C(O)[Si](C)(C)C.O=NO | 205 |
| C[Si](C)(C)/C=C/[N+](=O)[O-].O | 243 |
| C[Si](C)(C)C(O)CON=O | 244 |
| C[Si](C)(C)C(O)/C=[N+](\[O-])O | 284 |

From OCCC(O)c1ccc(Cl)cc1

| product | barrier (kJ/mol) |
|---|---|
| CCO.O=Cc1ccc(Cl)cc1 | 371 |
| OCC[C@H]1O[C@@]12C=C[C@@H](Cl)C=C2 | 398 |
| C=O.CC(O)c1ccc(Cl)cc1 | 399 |